Substituent effects on [R]CCl with dimethylborane, calculated (gas phase, no zero-point energy; reactants and products apart; lowest routes found; from a machine-learned potential, ±0.5 kcal/mol)

R = fluoromethyl: CBC.FCCCl → C.CBC(Cl)CF

| R | barrier (kcal/mol) | reaction energy (kcal/mol) |
|---|---|---|
| chloro | 35 | -3 |
| fluoromethyl | 36 | -3 |
| trifluoromethyl | 36 | -3 |
| methoxymethyl | 37 | -3 |
| H | 36 | -2 |
| chloromethyl | 40 | -3 |